Easiest reactions found, calculated (electronic energies, gas phase; relative to the pair in contact; products in contact; ±0.02 eV)

C=CC=C.[CH2-]C#N
  C=C[CH-]CCC#N   Ea = 0.27 eV, ΔE -0.56 eV
  C=[C-]C=C.CC#N   Ea = 0.79 eV, ΔE 0.66 eV
  CC#N.[CH-]=CC=C   Ea = 0.80 eV, ΔE 0.67 eV
  C#C[N-]CCC=C   Ea = 2.01 eV, ΔE 0.66 eV
C=C(C)OC(C)=O.CC#[O+]
  C=C(C/[O+]=C/C)OC(C)=O   Ea = 1.08 eV, ΔE -0.26 eV